Calculated reactions and barriers (gas phase, no zero-point energy; products apart; closed-shell steps only)

C[C@@H](Br)/C(=C1\[C@@H](O)[C@@H:2]1[O:1]C)[CH3:3] → C[C@@H](Br)C(C1=[CH:2][C@@H]1O)=[CH2:3].C[OH:1] (loss of methanol): broken O1–C2, C3–H4; formed O1–H4; Ea = 62.9 ± 0.8 kcal/mol   ΔE 22.7 ± 0.8 kcal/mol

CO[C@@H]1/[C:1](=C(\C)[C@@H](C)Br)[C@H:2]1[OH:3] → CO[C@H](/[CH:1]=C(\C)[C@@H](C)Br)[CH:2]=[O:3] (rearrangement): broken C1–C2, O3–H4; formed C1–H4; Ea = 68.2 ± 2.1 kcal/mol   ΔE -26.1 ± 0.8 kcal/mol

CO[C@@H]1/C(=C(\C)[C@@H:1](C)Br)[C@H:2]1[OH:3] → COC1C(/C(C)=[C:1](\C)Br)=[CH:2]1.[OH2:3] (loss of water): broken C1–H4, C2–O3; formed O3–H4; Ea = 69.1 ± 0.8 kcal/mol   ΔE 17.7 ± 0.8 kcal/mol


Br/C(C=[CH2:1])=N/[OH:2] → Br/C(=C/[CH3:1])N=[O:2] ([1,5] hydrogen shift): broken O2–H3; formed C1–H3; Ea = 39.7 ± 0.5 kcal/mol   ΔE 19.3 ± 0.4 kcal/mol


OC1=C(O)[O:2][CH2:1]S1 → O/C([S+]=[CH2:1])=C(\O)[O-:2] (ring opening): broken C1–O2; Ea = 28.6 ± 0.5 kcal/mol   ΔE 6.6 ± 0.5 kcal/mol

OC1=[C:2]([OH:1])[O:3]CS1 → OC(SC[OH:3])=[C:2]=[O:1] (rearrangement): broken O1–H4, C2–O3; formed O3–H4; Ea = 53.6 ± 0.5 kcal/mol   ΔE 5.7 ± 0.5 kcal/mol

C1OC([OH:1])=[C:2]([OH:3])S1 → C1OC(=[O:1])[CH:2]([OH:3])S1 (rearrangement): broken O1–H4, O3–H5; formed C2–H5, O3–H4; Ea = 55.1 ± 0.5 kcal/mol   ΔE -26.7 ± 0.5 kcal/mol

C1OC([OH:1])=C([OH:2])S1 → C1OC(=[O:1])C(=[O:2])S1.[H:3][H:4] (loss of hydrogen): broken O1–H3, O2–H4; formed H3–H4; Ea = 59.5 ± 0.5 kcal/mol   ΔE -6.5 ± 0.5 kcal/mol

OC1=[C:1](O)[O:4][CH2:3][S:2]1 → OC(=[C:1]=[OH+])[S-:2].[CH2:3]=[O:4] (retro-[3+2] cycloaddition): broken C1–O4, S2–C3; Ea = 63.3 ± 0.5 kcal/mol   ΔE 54.8 ± 0.5 kcal/mol


C[C:1](C)=C/C(=C\[NH2:2])CO → C[CH:1](C)/C=C(\C=[NH:2])CO ([1,5] hydrogen shift): broken N2–H3; formed C1–H3; Ea = 35.0 ± 0.6 kcal/mol   ΔE 3.1 ± 0.6 kcal/mol

CC(C)=C/[C:1](=C\N)[CH2:2][OH:3] → CC(C)=C/[CH:1]=C\N.[CH2:2]=[O:3] (loss of formaldehyde): broken C1–C2, O3–H4; formed C1–H4; Ea = 68.2 ± 0.6 kcal/mol   ΔE 19.9 ± 0.6 kcal/mol